Calculated barriers (gas phase, no zero-point energy; relative to separate molecules; closed-shell steps only)

**BrC1=C[C@H]2O[C@@H]12.Cn1[nH]c(=O)sc1=O**
- Cn1nc(O[C@]2(Br)C[C@H]3O[C@H]32)sc1=O: Ea = 19.5 ± 1.1 kcal/mol  (addition)

---

**NC[C@]12O[C@H]1[C@@H]2F**
- NCC(=O)/C=C\F: Ea = 25.8 ± 0.5 kcal/mol
- NC/C(C=O)=C/F: Ea = 26.6 ± 0.5 kcal/mol

---

**CP[C@]1(S)CC[C@@H]1C**
- C/P=C1/CCC1C.S: Ea = 61.9 ± 2.1 kcal/mol  (loss of hydrogen sulfide)
- CCC(C)C(=S)PC: Ea = 64.3 ± 0.6 kcal/mol
- CCCCC(=S)PC: Ea = 65.0 ± 0.6 kcal/mol
- CC1CCC1=S.CP: Ea = 68.4 ± 0.6 kcal/mol
- CPC1=CCC1C.S: Ea = 71.5 ± 2.1 kcal/mol  (loss of hydrogen sulfide)